Easiest reactions found, calculated (gas phase, no zero-point energy; products apart; ±2 kJ/mol)

reaction, barrier, reaction energy (kJ/mol)
C#C/C(CNC)=N\N -> C=C=C(CNC)N=N | 169 | 35
C#C/C(CNC)=N\N -> C=C=C=NN.C=NC | 245 | 145
CCB(C)N=C=O -> C=C.CBN=C=O | 182 | 150
CCB(C)N=C=O -> CCB(C)OC#N | 215 | 75
CCB(C)N=C=O -> CB1CCC(=O)N1 | 398 | -61
CCB(C)N=C=O -> CB1NC(=O)C1C | 471 | 37
NC/[NH+]=C/c1cccs1 -> [NH3+]C/N=C/c1cccs1 | 135 | 46
NC/[NH+]=C/c1cccs1 -> C1=CC2[NH2+]CNC=C2S1 | 180 | 102
NC/[NH+]=C/c1cccs1 -> [NH2+]=CN/C=C1\CC=CS1 | 266 | 43